Computed reactions and their energies (gas phase, no zero-point energy; ±0.5 kcal/mol)

Start: C#CO/C(C)=N\S
* C=C1OC(C)=NS1, ΔE = -52.5 kcal/mol